[1,3] shift of a group: 6 computed examples (gas phase, electronic energies; closed-shell steps only)

(barrier, reaction energy; kcal/mol)
C[C@@H]1C[C@H]1C(F)=C=O → CC1CC=C(F)C1=O: 43.7 ± 0.7, -43.2 ± 0.6
[SiH3]/C=C\CCl → C=CC([SiH3])Cl: 51.4 ± 0.3, +0.7 ± 0.3
OC(=S)CBr → C=C(O)SBr: 52.6 ± 2.0, +12.0 ± 0.3
C=C=C(OC)SCBr → C=C(CBr)C(=S)OC: 68.9 ± 0.6, -33.8 ± 0.6
CSC=C=C(C)F → C/C(F)=C(/C)C=S: 69.1 ± 0.5, -22.2 ± 0.5
COC1=C(P)C(O)C1 → C[C@@]1(P)C(=O)C[C@H]1O: 73.1 ± 0.6, -20.6 ± 0.6